Reactions found by calculation (gas phase, no zero-point energy; products apart; machine-learned potential)

reactant: CCC(/C(O)=C\[NH2:2])=[O:1]
product: CC/C(=C(\O)C=[NH:2])[OH:1]
bonds: broken N2–H3; formed O1–H3
barrier: 40 ± 2 kJ/mol
reaction energy: +24 ± 2 kJ/mol

reactant: CCC(=O)/C([OH:1])=[CH:2]\N
product: CCC(=O)C(=[O:1])[CH2:2]N
bonds: broken O1–H3; formed C2–H3
barrier: 286 ± 2 kJ/mol
reaction energy: -5 ± 2 kJ/mol

reactant: C[CH2:1]C(/C(O)=C\N)=[O:2]
product: C/[CH:1]=C(/C(O)=C\N)[OH:2]
bonds: broken C1–H3; formed O2–H3
barrier: 301 ± 2 kJ/mol
reaction energy: +58 ± 2 kJ/mol

reactant: N/[CH:4]=C(/O)[C:3](=O)[CH2:2][CH3:1]
product: N[CH2:4]C(O)=[C:3]=O.[CH2:1]=[CH2:2]
bonds: broken C1–H5, C2–C3; formed C4–H5
barrier: 340 ± 2 kJ/mol
reaction energy: +211 ± 2 kJ/mol

reactant: N/C=C(/O)[C:3](=O)[CH2:2][CH3:1]
product: N/C=C(/O)[CH:3]=O.[CH2:1]=[CH2:2]
bonds: broken C1–H4, C2–C3; formed C3–H4
barrier: 373 ± 2 kJ/mol
reaction energy: +132 ± 2 kJ/mol

reactant: C[CH2:1][C:2](=O)/C(O)=C\[NH2:3]
product: C[CH3:1].O=[C:2]=C(O)C=[NH:3]
bonds: broken C1–C2, N3–H4; formed C1–H4
barrier: 397 ± 2 kJ/mol
reaction energy: +147 ± 2 kJ/mol

reactant: C#CC(C=[S:2])=[S:1]
product: C#CC1=C[S:2][S:1]1
bonds: formed S1–S2
barrier: 87 ± 9 kJ/mol
reaction energy: -39 ± 2 kJ/mol

reactant: C#C[C:1](=[S:2])[CH:3]=[S:4]
product: C#C[C@:1]12[S:2][C@H:3]1[S:4]2
bonds: formed C1–S4, S2–C3
barrier: 133 ± 2 kJ/mol
reaction energy: +97 ± 2 kJ/mol

reactant: C#CC(=[S:1])[CH:2]=S
product: C#CC([SH:1])=[C:2]=S
bonds: broken C2–H3; formed S1–H3
barrier: 225 ± 9 kJ/mol
reaction energy: +15 ± 2 kJ/mol